Easiest reactions found, calculated (electronic energies, gas phase; relative to separate molecules; products apart, ions in contact; closed-shell steps only; machine-learned potential)

**NB(O)C1C=COC1**
- C=CC(C=O)B(N)O: barrier 231 ± 2 kJ/mol, reaction energy -6 ± 2 kJ/mol
- NB(O)[C@H]1C[C@@H]1C=O: barrier 232 ± 2 kJ/mol, reaction energy 4 ± 2 kJ/mol  ([1,3] shift of a group)
- NB(O)C/C=C\C=O: barrier 235 ± 2 kJ/mol, reaction energy -13 ± 2 kJ/mol
- NB1O[C@H]2C[C@@H]1CO2: barrier 240 ± 2 kJ/mol, reaction energy -14 ± 2 kJ/mol
- C/C(=C\C=O)B(N)O: barrier 264 ± 2 kJ/mol, reaction energy -15 ± 2 kJ/mol
- OB1N[C@H]2C[C@@H]1CO2: barrier 283 ± 2 kJ/mol, reaction energy -6 ± 2 kJ/mol


**NCCCCC=O**
- CCCCNC=O: barrier 295 ± 2 kJ/mol, reaction energy -66 ± 2 kJ/mol
- C=CCCC=O.N: barrier 308 ± 2 kJ/mol, reaction energy 61 ± 2 kJ/mol  (loss of ammonia)
- NCCC/C=C\O: barrier 308 ± 2 kJ/mol, reaction energy 7 ± 2 kJ/mol  ([1,3] hydrogen shift)
- C=CCCN.C=O: barrier 315 ± 2 kJ/mol, reaction energy 131 ± 2 kJ/mol  (loss of formaldehyde)
- CCCC(N)C=O: barrier 404 ± 2 kJ/mol, reaction energy -8 ± 2 kJ/mol


**CC(OCC=O)SN**
- CC(=S)OCC=O.N: barrier 244 ± 2 kJ/mol, reaction energy -16 ± 2 kJ/mol  (loss of ammonia)
- C=CO.CC(=O)SN: barrier 246 ± 2 kJ/mol, reaction energy 4 ± 2 kJ/mol
- CC=S=N.O=CCO: barrier 248 ± 2 kJ/mol, reaction energy 147 ± 2 kJ/mol
- C/C=[O+]\CC=O.N[S-]: barrier 267 ± 9 kJ/mol, reaction energy 254 ± 9 kJ/mol  (dissociation)
- C=C(OCCO)SN: barrier 278 ± 2 kJ/mol, reaction energy 39 ± 2 kJ/mol
- C=C[O-].CC=O.[NH2+]=S: barrier 283 ± 9 kJ/mol, reaction energy 219 ± 9 kJ/mol
- CC(O/C=C/O)SN: barrier 303 ± 2 kJ/mol, reaction energy 52 ± 2 kJ/mol  ([1,3] hydrogen shift)
- COC(C)SNC=O: barrier 339 ± 2 kJ/mol, reaction energy -40 ± 2 kJ/mol


**N#CCC(C=O)CC=O**
- N#CC[C@H]1C=CO[C@@H]1O: barrier 182 ± 3 kJ/mol, reaction energy 5 ± 3 kJ/mol
- N#CCC(C=O)/C=C/O: barrier 297 ± 3 kJ/mol, reaction energy 41 ± 3 kJ/mol  ([1,3] hydrogen shift)
- N=C1CC(C=O)C=CO1: barrier 312 ± 3 kJ/mol, reaction energy 21 ± 3 kJ/mol
- N#C/C=C/CC=O.[C-]#[O+].[H][H]: barrier 321 ± 3 kJ/mol, reaction energy 153 ± 3 kJ/mol
- O=CC[C@H](C=O)[C@H]1C=N1: barrier 375 ± 9 kJ/mol, reaction energy 181 ± 3 kJ/mol
- N=C=CC(C=O)CC=O: barrier 389 ± 3 kJ/mol, reaction energy 109 ± 3 kJ/mol
- N=C1CC1(C=O)CC=O: barrier 390 ± 9 kJ/mol, reaction energy 149 ± 3 kJ/mol


**Cc1cnoc1O.Oc1ccno1**
- Cc1cnoc1O.O=C=C/C=N\O: barrier 100 ± 4 kJ/mol, reaction energy 79 ± 4 kJ/mol
- C[C@]1([C@H]2C=NO[C@@H]2O)C=NOC1=O: barrier 179 ± 4 kJ/mol, reaction energy -38 ± 4 kJ/mol  (addition)
- C=C1C=NO[C@]1(O)[C@H]1C=C(O)ON1: barrier 215 ± 4 kJ/mol, reaction energy 92 ± 4 kJ/mol  (addition)


**C=C(C=O)ON.COC1=CNS1**
- CO[C@]1([C@@](C)(C=O)ON)C=NS1: barrier 117 ± 4 kJ/mol, reaction energy -124 ± 4 kJ/mol  (addition)
- C=C(C=O)ONC1(OC)CNS1: barrier 222 ± 4 kJ/mol, reaction energy -108 ± 4 kJ/mol  (addition)